Computed reactions, easiest found (gas phase, no zero-point energy; products apart, ions in contact; from a machine-learned potential)

reactant: CNC(C)(C)SN
product: C=C(C)NC.NS
barrier: 43 ± 1 kcal/mol
reaction energy: +21 ± 1 kcal/mol

reactant: CNC(C)(C)SN
product: C[NH+]=C(C)C.N[S-]
barrier: 54 ± 2 kcal/mol
reaction energy: +50 ± 2 kcal/mol

reactant: CNC(C)(C)SN
product: C=C(C)SN.CN
barrier: 68 ± 1 kcal/mol
reaction energy: +20 ± 1 kcal/mol

reactant: CNC(C)(C)SN
product: C.C/N=C(/C)SN
barrier: 96 ± 2 kcal/mol
reaction energy: +11 ± 1 kcal/mol

* * *

reactant: N#CCC(CO)OP(=O)(O)O
product: N#CCC1COP(O)(O)(O)O1
barrier: 29 ± 1 kcal/mol
reaction energy: +6 ± 1 kcal/mol

reactant: N#CCC(CO)OP(=O)(O)O
product: N#C/C=C/CO.O=P(O)(O)O
barrier: 42 ± 1 kcal/mol
reaction energy: +18 ± 1 kcal/mol

reactant: N#CCC(CO)OP(=O)(O)O
product: N#CC/C=C/O.O=P(O)(O)O
barrier: 66 ± 1 kcal/mol
reaction energy: +15 ± 1 kcal/mol

reactant: N#CCC(CO)OP(=O)(O)O
product: C=C(CC#N)OP(=O)(O)O.O
barrier: 74 ± 1 kcal/mol
reaction energy: +14 ± 1 kcal/mol

reactant: N#CCC(CO)OP(=O)(O)O
product: N=C=CC(CO)OP(=O)(O)O
barrier: 95 ± 1 kcal/mol
reaction energy: +27 ± 1 kcal/mol

reactant: N#CCC(CO)OP(=O)(O)O
product: C=O.N#CCCOP(=O)(O)O
barrier: 105 ± 1 kcal/mol
reaction energy: +22 ± 1 kcal/mol

* * *

reactant: CCC1(C(C)=[NH2+])[BH2-]C1
product: BC(C)(CC)C(C)=N
barrier: 40 ± 1 kcal/mol
reaction energy: +6 ± 1 kcal/mol

reactant: CCC1(C(C)=[NH2+])[BH2-]C1
product: C=C.CC(=[NH2+])C1[BH2-]C1
barrier: 113 ± 1 kcal/mol
reaction energy: +26 ± 1 kcal/mol